Computed activation energies (gas phase, electronic energies; relative to separate molecules; machine-learned potential, ±0.9 kcal/mol)

Nc1ccc(-c2occ[cH:1]2)[cH:2]c1.[BH3:3]>>NC1=C[CH2:2]/C(=C2/OC=C[CH:1]2[BH2:3])C=C1
broken B3-H4; formed C1-B3, C2-H4
activation energy 24.3 kcal/mol